Computed reactant, transition state and product (gas phase, electronic energies; from a machine-learned potential, ±0.8 kcal/mol)

CCPCSN(O)C(=O)OC → C=PCC.COC(=O)[NH+](O)[S-]

Start (Å)
C -2.218 2.469 0.677
C -1.945 1.123 1.341
P -1.969 -0.234 0.097
C -1.118 -1.603 0.996
S 0.460 -1.287 1.832
N 1.393 -0.533 0.657
O 1.300 0.875 0.584
C 1.632 -1.175 -0.557
O 1.393 -2.340 -0.744
O 2.202 -0.352 -1.438
C 2.493 -0.981 -2.693
H -1.420 2.722 -0.019
H -2.280 3.262 1.421
H -3.157 2.457 0.123
H -0.989 1.138 1.861
H -2.724 0.896 2.073
H -0.854 0.189 -0.663
H -0.979 -2.434 0.305
H -1.771 -1.946 1.801
H 2.141 1.177 0.941
H 3.161 -1.824 -2.546
H 1.576 -1.326 -3.162
H 2.965 -0.213 -3.293

Saddle point (Å), 45.5 kcal/mol above the start
C -2.386 2.299 0.680
C -2.225 1.011 1.480
P -2.144 -0.481 0.375
C -1.438 -1.633 1.446
S 0.955 -1.342 1.371
N 0.746 -0.357 -0.014
O 1.056 1.019 0.173
C 1.389 -0.929 -1.200
O 0.879 -1.845 -1.768
O 2.503 -0.297 -1.499
C 3.174 -0.838 -2.653
H -1.514 2.475 0.050
H -2.501 3.158 1.342
H -3.262 2.255 0.034
H -1.318 1.050 2.088
H -3.071 0.879 2.157
H -0.438 -0.326 -0.201
H -1.376 -2.659 1.110
H -1.480 -1.505 2.521
H 1.720 0.994 0.875
H 3.551 -1.830 -2.422
H 2.485 -0.892 -3.490
H 3.985 -0.151 -2.858

Product (Å), 35.7 kcal/mol from the start
C -2.256 2.344 1.343
C -2.482 0.873 1.685
P -2.899 -0.113 0.181
C -2.055 -1.531 0.403
S 1.322 -0.323 1.439
N 0.740 -0.168 -0.227
O 0.688 1.186 -0.671
C 1.553 -0.995 -1.136
O 1.153 -2.061 -1.489
O 2.669 -0.382 -1.433
C 3.576 -1.168 -2.227
H -1.403 2.461 0.675
H -2.062 2.923 2.244
H -3.127 2.772 0.847
H -1.607 0.443 2.175
H -3.331 0.778 2.367
H -0.231 -0.510 -0.289
H -2.135 -2.314 -0.341
H -1.428 -1.740 1.264
H 1.213 1.617 0.025
H 3.940 -2.003 -1.637
H 3.069 -1.534 -3.115
H 4.382 -0.494 -2.485

Bond lengths, start to saddle to product (Å; atoms in order): P3–H17 1.41, 1.81, 2.74; C4–S5 1.81, 2.41, 3.73; N6–H17 2.70, 1.20, 1.03